Calculated reactions (gas phase, no zero-point energy; closed-shell steps only; from a machine-learned potential)

C=C=NC(=S)C(C)=S
  C#C/N=C(\S)C(C)=S   barrier 29.9 ± 0.6 kcal/mol
  C=C1SC1=S.CC#N   barrier 49.6 ± 0.6 kcal/mol
  C=C=NC(=S)C(=C)S   barrier 59.3 ± 0.6 kcal/mol
CCC(C)C/N=C(\C)O
  CCC(C)CNC(C)=O   barrier 33.1 ± 0.7 kcal/mol
  C/C=C\C.C=NC(C)O   barrier 66.3 ± 0.6 kcal/mol
  C=CCC.C=NC(C)O   barrier 68.4 ± 0.6 kcal/mol
  C.CCC(C)CN=C=O   barrier 82.6 ± 0.6 kcal/mol
  CCCC(C)/N=C(/C)O   barrier 117.3 ± 0.7 kcal/mol
C[C@@H]1O[C@]1(CP)C(=O)[SiH3]
  CC(O[SiH3])C(=C=O)CP   barrier 40.1 ± 0.7 kcal/mol
  C=CO/C(CP)=C(\O)[SiH3]   barrier 42.2 ± 0.6 kcal/mol
  C=CC(O)(CP)C(=O)[SiH3]   barrier 61.4 ± 0.6 kcal/mol
  CC(=O)C(CP)C(=O)[SiH3]   barrier 62.3 ± 2.1 kcal/mol
  CC(O)/C(=C/P)C(=O)[SiH3]   barrier 64.4 ± 0.6 kcal/mol
  C[C@@H]1O[C@@]12CPO[C@@H]2[SiH3]   barrier 65.4 ± 0.6 kcal/mol
  C[C@@H]1O[C@@]12CP[C@@]2(O)[SiH3]   barrier 71.9 ± 0.7 kcal/mol
C[C@@H](CN)[C@@H]1CCP1O
  C=CC(C)CN.C=PO   barrier 60.4 ± 0.6 kcal/mol
  C=C.CC(/C=P\O)CN   barrier 61.0 ± 0.6 kcal/mol
  CC[C@H](P=O)[C@@H](C)CN   barrier 62.3 ± 0.6 kcal/mol
  CC(CN)CCCP=O   barrier 62.7 ± 0.6 kcal/mol
  C=C(C)C1CCP1O.N   barrier 72.7 ± 0.7 kcal/mol
CC1=CBCCC=C1
  CC1=CCCCB=C1   barrier 34.2 ± 0.6 kcal/mol
  CC1=CC=CCBC1   barrier 36.8 ± 0.6 kcal/mol
  CC1=C[C@@H]2CCB[C@@H]12   barrier 55.9 ± 0.6 kcal/mol
  C[C@@H]1[C@H]2BCC=C[C@@H]12   barrier 61.4 ± 0.7 kcal/mol
CCSC(O)SCC(=O)Cl
  CCSC1OC(=O)CS1.Cl   barrier 28.3 ± 0.7 kcal/mol
  CCSC=O.O=C(Cl)CS   barrier 40.8 ± 0.7 kcal/mol
  CCS[C@@H]1O[C@@](O)(Cl)CS1   barrier 44.4 ± 0.7 kcal/mol
  CCS.O=CSCC(=O)Cl   barrier 48.0 ± 0.7 kcal/mol
  CCSC(O)S/C=C(\O)Cl   barrier 74.9 ± 0.7 kcal/mol